Computed reactions and their energies (gas phase, electronic energies; relative to separate molecules; products apart, ions in contact; closed-shell steps only; ±0.6 kcal/mol)

Start: CC(S)N(C#N)C(=S)C1=CC1

| product | reaction energy (kcal/mol) | kind |
|---|---|---|
| CC=S.N#C/N=C(/S)C1=CC1 | 22.9 |  |
| C=CS.N#C/N=C(/S)C1=CC1 | 25.6 |  |
| CC=S.N#CNC(=S)C1=CC1 | 19.1 |  |


Start: C#C/N=C(/F)C(=C)C

| product | reaction energy (kcal/mol) | kind |
|---|---|---|
| CC1=C(F)N=C=CC1 | 9.8 | ring closure (ring of 6) |
| CC12CC1=CN=C2F | 7.5 |  |


Start: C=CCCC(=O)O.[SiH4]

| product | reaction energy (kcal/mol) | kind |
|---|---|---|
| C=CCCC(O)O[SiH3] | -23.6 | addition |
| C=CCCC(=O)O[SiH3].[H][H] | -15.1 |  |
| O=C(O)CCCC[SiH3] | -30.1 | addition |


Start: C#[N+][O-].O=C(O)CCCl

| product | reaction energy (kcal/mol) | kind |
|---|---|---|
| O=C(CCCl)O/C=N\O | -23.1 | addition |
| OC1(CCCl)OC=NO1 | -24.6 | [3+2] cycloaddition |
| C=[N+]([O-])OC(=O)CCCl | 17.5 | addition |
| O=C(CCCl)O/N=C\O | -27.8 |  |
| O=C(O)CCCl.[C-]#[N+]O | 14.7 | hydrogen shift, carried by another molecule |
| C#N.OC1(CCCl)OO1 | 27.0 |  |


Start: C[Si](C)(C)/C=C/CO

| product | reaction energy (kcal/mol) | kind |
|---|---|---|
| C[Si](C)(C)CC1CO1 | 10.1 |  |
| C[Si](C)(C)CCC=O | -11.2 |  |
| C=C[Si](C)(C)C.C=O | 20.6 | loss of formaldehyde |
| C[Si](C)(C)[C@@H]1C[C@H]1O | 5.9 |  |
| C=C=C[Si](C)(C)C.O | 18.3 | loss of water |
| C=CCO.C=[Si](C)C | 54.4 |  |
| C.C[Si](C)=C/C=C\O | 41.3 | loss of methane |
| C[Si](C)(C)/C=C/C=O.[H][H] | 22.1 | loss of hydrogen |
| C.C=[Si](C)/C=C/CO | 49.8 | loss of methane |


Start: CCC(C)(CCl)C(C)(C)[SiH2]N

| product | reaction energy (kcal/mol) | kind |
|---|---|---|
| CCC(C)(Cl)CC(C)(C)[SiH2]N | -8.1 |  |
| CCC(C)(C)C(C)(C)[SiH]=[NH2+].[Cl-] | 20.6 | loss of chloride |
| CCC(C)(CCl)C(C)C.N=[SiH2] | 43.8 |  |


Start: C=C(NO)O[SiH2]C(=C)C

| product | reaction energy (kcal/mol) | kind |
|---|---|---|
| C=C(C)[SiH2]O/C(C)=[NH+]/[O-] | -0.5 | [1,4] hydrogen shift |
| CC1(C)C/C(=N/O)O[SiH2]1 | -28.2 |  |
| C=C1CCC(NO)O[SiH2]1 | -15.0 |  |
| C=C(C)[SiH2]O/C(C)=N\O | -18.0 | [1,3] hydrogen shift |
| C=C([N-]O)[OH+][SiH2]C(=C)C | 60.6 | [1,3] hydrogen shift |
| C=C(C)[SiH2]O.C=C=NO | 22.1 |  |


Start: CC(=O)CC(=O)O.[SiH4]

| product | reaction energy (kcal/mol) | kind |
|---|---|---|
| C[C@@H]1C[C@@](O)(O[SiH3])O1 | -17.6 |  |
| CC(=O)CC(O)O[SiH3] | -26.7 | addition |
| CC(=O)CC(=O)O[SiH3].[H][H] | -14.6 |  |